Isomers by computed energy, kcal/mol (gas phase, no zero-point energy; best shapes found; from a machine-learned potential, ±0.6 kcal/mol)

| isomer | energy |
|---|---|
| OS[C@@H]1C=C[C@@H](F)N=C1 | 0.0 |
| OS\C=C/N=C/C=C/F | 19.7 |
| OS/C=C/N=C\C=C\F | 21.0 |
| OS[C@H]1C=N[C@H]1/C=C/F | 32.2 |